Computed reactions and their energies (electronic energies, gas phase; reactants and products apart; ±0.6 kcal/mol)

reaction, reaction energy (kcal/mol)
CC[C@@H](Cl)[C@](C)(F)OC -> C=C(OC)C(Cl)CC.F | 18.9
CC[C@@H](Cl)[C@](C)(F)OC -> C/C=C/C(C)(F)OC.Cl | 17.6
CC[C@@H](Cl)[C@](C)(F)OC -> C/C=C\C(C)(F)OC.Cl | 21.2
CC[C@@H](Cl)[C@](C)(F)OC -> C=C(F)C(Cl)CC.CO | 27.3
CC[C@@H](Cl)[C@](C)(F)OC -> CC[C@@](Cl)(OC)[C@@H](C)F | 6.3
NCOC=S.NSC=S -> NSC([S-])[NH2+]COC=S | 16.4
NCOC=S.NSC=S -> NCOC(S)NSC=S | -2.9
C=CO/C(=C/C)SC -> C#C.CCC(=O)SC | 10.2
C=CO/C(=C/C)SC -> C.C=COC(=S)C=C | 5.7